Computed reactant, transition state and product (electronic energies, gas phase; ±3 kJ/mol)

C#CC(C=C)O/C=C/CF → C=CC=C=CC(C=O)CF ([3,3] sigmatropic shift)

19
reactant, positions in Å
C 1.16 0.85 -1.72
C 0.48 0.06 -0.90
O 1.07 -0.53 0.18
C 0.18 -0.97 1.21
C -0.45 0.19 1.92
C -0.19 0.49 3.19
C 0.51 1.44 -2.91
F 1.03 0.89 -4.09
C -0.83 -1.91 0.70
C -1.68 -2.65 0.29
H 2.21 1.06 -1.54
H -0.57 -0.18 -1.06
H 0.83 -1.50 1.91
H -1.15 0.78 1.34
H 0.50 -0.11 3.77
H -0.66 1.33 3.68
H -0.57 1.24 -2.91
H 0.67 2.51 -2.98
H -2.42 -3.33 -0.07

19
transition state, 110 kJ/mol above the reactant
C 0.81 0.28 -1.65
C 0.47 1.02 -0.53
O 0.95 0.78 0.63
C 0.19 -0.76 1.43
C -0.82 -0.17 2.31
C -0.60 0.05 3.61
C 0.29 0.66 -2.99
F -0.22 -0.46 -3.66
C -0.19 -1.47 0.31
C -0.32 -1.52 -0.92
H 1.70 -0.33 -1.60
H -0.37 1.73 -0.62
H 1.12 -1.06 1.92
H -1.77 0.08 1.85
H 0.34 -0.20 4.06
H -1.36 0.50 4.23
H -0.52 1.38 -2.91
H 1.07 1.06 -3.63
H -0.62 -1.92 -1.86

19
product, -101 kJ/mol relative to the reactant
C 1.03 0.17 -1.60
C 1.21 1.37 -0.70
O 2.22 2.04 -0.69
C -0.20 -1.06 1.63
C -1.32 -0.42 2.31
C -1.50 -0.49 3.63
C 0.38 0.66 -2.89
F 0.22 -0.41 -3.76
C -0.00 -1.00 0.33
C 0.21 -0.92 -0.96
H 2.02 -0.21 -1.86
H 0.35 1.63 -0.07
H 0.51 -1.61 2.24
H -2.03 0.12 1.69
H -0.80 -1.02 4.26
H -2.34 -0.01 4.11
H -0.61 1.07 -2.70
H 1.00 1.41 -3.38
H -0.21 -1.67 -1.62

Bond lengths, start to saddle to product (Å; atoms in order): O3-C4 1.43, 1.90, 4.56; C1-C10 4.94, 2.25, 1.51


C=CC(O)O/C=C\F → O=CC(F)C/C=C/O ([3,3] sigmatropic shift)

15
reactant, positions in Å
C 0.71 2.55 -0.48
C -0.12 1.51 -0.40
O -0.43 0.92 0.78
C -0.85 -0.44 0.65
C 0.33 -1.31 0.33
C 0.41 -2.05 -0.77
F 1.33 3.05 0.60
O -1.48 -0.79 1.83
H 0.92 3.07 -1.40
H -0.59 1.15 -1.30
H -1.61 -0.51 -0.14
H 1.14 -1.29 1.05
H -0.39 -2.06 -1.50
H 1.27 -2.66 -0.98
H -0.83 -0.76 2.54

15
transition state, 109 kJ/mol above the reactant
C 0.82 1.42 -0.79
C -0.54 1.41 -0.58
O -1.08 1.14 0.54
C -1.01 -0.81 0.92
C 0.32 -1.02 0.56
C 0.70 -0.90 -0.75
F 1.67 1.50 0.24
O -1.44 -0.84 2.18
H 1.27 1.68 -1.74
H -1.15 1.44 -1.49
H -1.81 -1.01 0.22
H 1.07 -0.98 1.34
H -0.03 -1.03 -1.54
H 1.74 -0.99 -1.04
H -0.72 -0.62 2.77

15
product, -78 kJ/mol relative to the reactant
C 0.80 1.20 -0.76
C -0.52 1.86 -0.45
O -0.69 2.67 0.42
C -0.90 -1.51 0.79
C 0.22 -0.81 0.63
C 0.68 -0.32 -0.71
F 1.76 1.62 0.13
O -1.40 -1.97 1.96
H 1.11 1.51 -1.76
H -1.35 1.53 -1.11
H -1.53 -1.79 -0.04
H 0.82 -0.55 1.49
H -0.02 -0.64 -1.49
H 1.66 -0.73 -0.97
H -0.83 -1.70 2.68

Bond lengths, start to saddle to product (Å; atoms in order): O3-C4 1.43, 1.99, 4.20; C1-C6 4.62, 2.32, 1.52


CS[C@H](C)[C@H](N)N(C)O → CSC(C)C(N)[NH+](C)[O-] ([1,2] hydrogen shift)

23
reactant, positions in Å
C -2.45 1.09 -1.24
S -2.02 1.53 0.45
C -0.28 1.04 0.52
C 0.61 2.04 -0.21
C -0.02 -0.39 0.03
N -1.03 -1.31 0.48
N 1.38 -0.73 0.38
C 1.80 -1.99 -0.21
O 1.41 -0.94 1.81
H -2.42 0.01 -1.36
H -1.80 1.58 -1.96
H -3.47 1.44 -1.40
H -0.06 1.06 1.59
H 0.35 2.09 -1.26
H 1.66 1.74 -0.13
H 0.49 3.03 0.22
H -0.01 -0.39 -1.06
H -1.13 -1.27 1.48
H -0.81 -2.26 0.22
H 1.69 -1.92 -1.29
H 1.23 -2.85 0.17
H 2.85 -2.15 0.02
H 2.06 -0.30 2.10

23
transition state, 186 kJ/mol above the reactant
C -2.44 1.14 -1.22
S -2.02 1.55 0.48
C -0.29 1.03 0.55
C 0.62 2.02 -0.16
C -0.05 -0.40 0.05
N -1.06 -1.32 0.47
N 1.31 -0.80 0.50
C 1.87 -1.98 -0.13
O 1.28 -1.04 2.00
H -2.44 0.07 -1.37
H -1.78 1.63 -1.93
H -3.45 1.52 -1.38
H -0.07 1.03 1.62
H 0.36 2.09 -1.22
H 1.67 1.72 -0.10
H 0.52 3.01 0.28
H -0.01 -0.40 -1.04
H -1.03 -1.40 1.49
H -0.90 -2.24 0.09
H 1.90 -1.83 -1.21
H 1.25 -2.85 0.11
H 2.86 -2.15 0.25
H 1.92 -0.23 1.26

23
product, 66 kJ/mol relative to the reactant
C -2.45 1.17 -1.19
S -2.03 1.51 0.53
C -0.29 1.00 0.59
C 0.61 2.03 -0.09
C -0.04 -0.41 0.04
N -1.05 -1.34 0.39
N 1.32 -0.84 0.64
C 1.87 -2.02 -0.05
O 1.20 -1.06 1.98
H -2.43 0.10 -1.37
H -1.79 1.69 -1.88
H -3.46 1.54 -1.33
H -0.07 0.95 1.66
H 0.36 2.13 -1.15
H 1.67 1.78 -0.02
H 0.47 3.00 0.38
H 0.09 -0.39 -1.04
H -1.02 -1.48 1.40
H -0.90 -2.24 -0.04
H 2.00 -1.82 -1.11
H 1.19 -2.85 0.12
H 2.82 -2.24 0.43
H 1.96 -0.06 0.47

Bond lengths, start to saddle to product (Å; atoms in order): O9-H23 0.96, 1.27, 1.96; N7-H23 1.90, 1.13, 1.02